Loss of methane, calculated (gas phase, electronic energies; closed-shell steps only; machine-learned potential)

barrier in kcal/mol
C[C@@H]1C=C(O)C[Si@H]1C>>C.C[SiH]1C=CC(O)=C1  77.2 ± 0.6
CC(NN)C(C)(C)C>>C.CC(C)(C)/C=N\N  104.2 ± 0.6
C/C(N)=C/C(C)(C)S>>C.CC(=S)/C=C(/C)N  79.4 ± 2.1
C=C[C@@H](CC)[C@@](C)(O)F>>C.C=CC(CC)C(=O)F  87.2 ± 0.6
C#CC(C)(PC)C(C)=N>>C.C#CC(C)(C#N)PC  101.0 ± 0.7
[BH3-][NH2+]CC(C)=O>>C.O=C1[BH2-][NH2+]C1  87.9 ± 0.5
CCC(C)(SC)C(C)(C)N>>C.CCC(C)(SC)C(C)=N  83.5 ± 2.1
C[C@@H]1CN[C@](C)(Br)[C@@H]1CS>>C.C[C@@H]1CN=C(Br)[C@@H]1CS  116.7 ± 0.9
CS[C@@H]1CC=C[C@@H](C)C1>>C.CSC1C=CC=CC1  82.0 ± 0.6
CC(O)/C=C/CO>>C.O=C/C=C/CO  89.7 ± 0.3
CNC(C)B(C)N>>C.CC1B(N)N1C  73.2 ± 0.5
CCO[C@@]1(C)CN[C@]1(C)CCl>>C.CCOC1=CNC1(C)CCl  96.6 ± 2.1